Calculated relative energies of isomers, kcal/mol (electronic energies, gas phase; best shapes found; from a machine-learned potential, ±0.8 kcal/mol)

CC(=P)C=O < C=C(P)C=O < C=C1PC1O < OCC1=[PH]=C1 < OC1CC1=P
0, 4, 26, 30, 32

CC(=O)CC(=O)N(C)CC(N)=O < CO/C(CC(C)=O)=N/CC(N)=O < COC(/C=C(\C)O)=N/CC(N)=O < C=C(O)C/C(=N\CC(N)=O)OC < CO/C(CC(C)=O)=N/CC(=N)O < CO/C(CC(C)=O)=N/C=C(\[NH3+])[O-]
0, 17, 25, 28, 30, 55